[1,3] hydrogen shift: 25 computed examples (gas phase, electronic energies; closed-shell steps only; machine-learned potential, ±3 kJ/mol)

(reaction energy, barrier; kJ/mol)
- CC#Cc1cnc(O)sc1=O → CC#Cc1c[nH]c(=O)sc1=O: -42, 139
- C=C(S)N(C)/C(Br)=C/OC → CO/C=C(\Br)N(C)C(C)=S: -57, 173
- CC(P)C(N)=C=C=NS → CC(P)C(=N)C=C=NS: -46, 182
- C=C1CN(N=C=CS)C1=S → C=C1CN(/N=C/C=S)C1=S: -77, 194
- CC(CF)=C(N)N → C/C(CF)=C(\[NH-])[NH3+]: +162, 219
- C=C(S)C(N)=O → CC(=S)C(N)=O: -17, 226
- C=C(O)/N=C/C(C)N → CC(=O)/N=C/C(C)N: -64, 233
- C=C(O)/C(F)=C(\F)C(N)O → CC(=O)/C(F)=C(\F)C(N)O: -41, 250
- CCC/C(N)=C\S → CCCC(=N)CS: -6, 252
- C=C(N)/C(Br)=C/C → C/C=C(\Br)C(C)=N: -22, 255
- N=NCOC(=C=O)CO → N/N=C/OC(=C=O)CO: -58, 257
- CSCC(C)/C=C/O → CSCC(C)CC=O: -36, 257
- C/C=C(\C)NSCl → CC/C(C)=N/SCl: -6, 259
- C=C(O)C(C)(C#N)N(C)C → CC(=O)C(C)(C#N)N(C)C: -30, 265
- C[SiH2]C1(S)CCC=C1O → C[SiH2]C1(S)CCCC1=O: -44, 276
- C=CNC#C/C=C(\C)C(C)Cl → C/C=N/C#C/C=C(\C)C(C)Cl: -21, 276
- C/C(=C/O)C(C)P → C[C@@H](C=O)[C@H](C)P: -24, 279
- CC(=N)C#COCO → C=C(N)C#COCO: +18, 281
- CC1=NOC(=O)C(C)C1 → C=C1CC(C)C(=O)ON1: +52, 287
- C=C(F)C(CC)C(C)=O → C=C(O)C(CC)C(=C)F: +49, 292
- CC(CN)C(=O)ON → C/C(CN)=C(\O)ON: +108, 328
- C/C(=C\Br)C(F)C(=O)F → CC(=C\Br)/C(F)=C(\O)F: +91, 330
- O=C1C[C@H](F)[C@H]1CF → OC1=C(CF)C(F)C1: +42, 335
- O=C1C[C@H](F)[C@H]1CF → OC1=C[C@H](F)[C@H]1CF: +49, 343
- CC[C@H]1OC(=O)[C@@H]1NC → CCC1OC(O)=C1NC: +138, 394